Computed reactions and their energies (gas phase, no zero-point energy; relative to the pair in contact; products in contact; ±0.02 eV)

reaction, reaction energy (eV)
CC(=O)CCCl.C[O-]>>C=CC(C)=O.CO.[Cl-]  -1.74
CC(=O)CCCl.C[O-]>>C=C([O-])CCCl.CO  -0.50
CC(=O)CCCl.C[O-]>>CC(=O)C[CH-]Cl.CO  0.38
CC(=O)CCCl.C[O-]>>C=CC(C)=O.C=O.[Cl-].[H][H]  -0.27
CC(=O)CCCl.C[O-]>>COCCC(C)=O.[Cl-]  -1.77